Computed reactions and barriers (electronic energies, gas phase; products apart; ±0.7 kcal/mol)

CS/C([CH3:1])=[C:2](\C=N\[SiH3])C[CH:3]=[NH:4] → CSC(=[CH2:1])[C@:2]1(/C=N/[SiH3])C[C@@H:3]1[NH2:4] (rearrangement): broken C1–H5; formed C2–C3, N4–H5; activation energy 42 kcal/mol   energy change +12 kcal/mol

C/C(=C(CC=N)/[CH:3]=N/[SiH3])[S:2][CH3:1] → CC(C(CC=N)=[C:3]=N[SiH3])=[S:2].[CH4:1] (loss of methane): broken C1–S2, C3–H4; formed C1–H4; activation energy 76 kcal/mol   energy change +13 kcal/mol

CS/[C:1](C)=[C:2](\C=N\[SiH3])CC=[NH:3] → CS[C@:1]1(C)[C@@H:2](/C=N/[SiH3])CC=[N:3]1 (rearrangement): broken N3–H4; formed C1–N3, C2–H4; activation energy 85 kcal/mol   energy change -11 kcal/mol

CS/[C:1](C)=[C:2](\C=N\[SiH3])CC=[NH:3] → CS[C@H:1](C)[C@@:2]1(/C=N/[SiH3])CC=[N:3]1 (rearrangement): broken N3–H4; formed C1–H4, C2–N3; activation energy 92 kcal/mol   energy change +14 kcal/mol

* * *

C[BH2-:2]O[C:1](=[NH2+])CCCl → C[BH:2]O[CH:1](N)CCCl ([1,3] hydrogen shift): broken B2–H3; formed C1–H3; activation energy 22 kcal/mol   energy change -19 kcal/mol

C[BH2-:4]OC(C[CH2:1][Cl:2])=[NH2+:3] → C[BH:4]OC(C[CH3:1])=[NH:3].[ClH:2] (loss of hydrogen chloride): broken C1–Cl2, N3–H5, B4–H6; formed C1–H6, Cl2–H5; activation energy 34 kcal/mol   energy change -11 kcal/mol

[NH2+]=[C:1](CCCl)O[BH2-:3][CH3:2] → N[C:1](CCCl)(O[BH2:3])[CH3:2] ([1,3] shift of a group): broken C2–B3; formed C1–C2; activation energy 41 kcal/mol   energy change -10 kcal/mol

C[BH2-][O:2]C(CCCl)=[NH2+:1] → C[BH2-][OH+:2]C(CCCl)=[NH:1] ([1,3] hydrogen shift): broken N1–H3; formed O2–H3; activation energy 53 kcal/mol   energy change +24 kcal/mol